Calculated relative energies of isomers, kJ/mol (gas phase, no zero-point energy; best shapes found; ±3 kJ/mol)

isomer,energy
CCCC(=O)CF,0
C=C(CF)OCC,74
CC1(CF)CCO1,80
CCOC1(F)CC1,100

isomer,energy
C/N=C(/C)CC(=O)C(C)C,0
C=NC(C)CC(=O)C(C)C,3
CNC/C=C\C(=O)C(C)C,40
CC(C)C(=O)CC1CN1C,73
[CH2-]/[N+](C)=C\CC(=O)C(C)C,155

isomer,energy
CC1=NCC(N)(C#N)O1,0
N#C[C@@]1(N)CN2C[C@@H]2O1,163
N#CC(=N)CN1CC1O,177
N#CC1(N)C[NH+]2[CH-]C2O1,361

isomer,energy
CC(=S)C1=C(C)CCO1,0
CC(=S)/C=C(/C)CC=O,9
C=C1CCO/C1=C(/C)S,18
CC(=S)/C=C(\C)CC=O,19
CC(S)=C=C(C)CC=O,81
CC(S)=C=C(C)/C=C/O,98
CC1=C=C(C)SC(O)C1,109
CC1=C(C(C)CC=O)S1,129
C=COC(C)(S)C#CC,159

isomer,energy
C/N=C/C1CCC(Cl)=C1C,0
C/N=C/[C@@H]1CC=C[C@@]1(C)Cl,10
C=C1[C@@H]2CC[C@@]1(Cl)N(C)C2,31
C=N[C@@H]1[C@@H]2CC[C@@H](Cl)[C@]12C,45
C=C=C(Cl)CC/C=C/NC,166

isomer,energy
N/C=C\C=C/C=O,0
N=C/C=C/C=C\O,23
NC=C=C/C=C\O,93